Isomers by computed energy, kcal/mol (gas phase, no zero-point energy; best shapes found; ±0.7 kcal/mol)

isomer,energy
CBC(CN(C)C)c1cccs1,0.0
C[BH2-]C(C=[N+](C)C)c1cccs1,15.3
C[BH2-]C(C=C=CC=S)C=[N+](C)C,60.4

---

isomer,energy
COC(N)(F)OC,0.0
C[NH2+]C([O-])(F)OC,8.0
COC(C)(N)OF,76.2